Isomers, calculated energies in kcal/mol (gas phase, electronic energies; best shapes found)

isomer,energy
COCc1cnc(O)nc1N,0.0
COCc1c[nH]c(=O)nc1N,0.8 ± 0.8
COCc1c[nH]c(=O)[nH]c1=N,3.3 ± 0.8
COCc1cnc(=O)[nH]c1N,7.9 ± 0.8
COCC(C=N)C(=N)N=C=O,36.3 ± 0.8
COCC1C=[NH+]C([O-])=NC1=N,43.5 ± 0.8

isomer,energy
C#C/C=C\CCC(C)=O,0.0
C#C/C=C/CCC(C)=O,0.8 ± 0.4
C#CCC1CCC(=C)O1,3.1 ± 0.4
C#CC/C=C/CC(C)=O,4.1 ± 0.4
C#CCCC(O)CC#C,29.2 ± 0.4
C#CCC(O)CC=C=C,29.7 ± 0.4
C#CCC1=[O+][C-](C)CC1,49.5 ± 0.4

isomer,energy
N/C=C(\[O-])C#[S+],0.0
N/C=C(/[O-])C#[S+],12.6 ± 2.0
NC1OC1=C=S,16.6 ± 0.5

isomer,energy
CC/C(N)=C\N=C(/F)SC,0.0
CSC(C)(F)/N=C\C(C)=N,7.0 ± 0.7
C=C(N)/C=N\C(C)(F)SC,8.4 ± 0.7